Easiest reactions found, calculated (gas phase, no zero-point energy; relative to separate molecules; products apart, ions in contact; closed-shell steps only)

C#CSC1=NN(O)N1.S=NC1C=C1S
  C=C(SC1=NN(O)N1)[C@H]1C(=S)[C@@H]1N=S   Ea = 25 ± 2 kcal/mol, ΔE -52 ± 2 kcal/mol  (addition)
  ON1N=C(S/C=C/[C@H]2C(=S)[C@@H]2N=S)N1   Ea = 32 ± 2 kcal/mol, ΔE -52 ± 2 kcal/mol  (addition)

---

O=C(CO)COC(F)(F)F
  OC/C(O)=C\OC(F)(F)F   Ea = 71 ± 1 kcal/mol, ΔE 12 ± 1 kcal/mol  ([1,3] hydrogen shift)
  O/C=C(/O)COC(F)(F)F   Ea = 73 ± 1 kcal/mol, ΔE 11 ± 1 kcal/mol  ([1,3] hydrogen shift)
  C=O.COC(F)(F)F.[C-]#[O+]   Ea = 74 ± 1 kcal/mol, ΔE 23 ± 1 kcal/mol
  O[C@H]1O[C@H]1COC(F)(F)F   Ea = 78 ± 1 kcal/mol, ΔE 19 ± 1 kcal/mol
  O=C(CO)CF.O=C(F)F   Ea = 84 ± 1 kcal/mol, ΔE 11 ± 1 kcal/mol

---

C/N=C\N.[CH2-][S+](C)C
  C/N=C\[NH-].C[S+](C)C   Ea = 11 ± 1 kcal/mol, ΔE 2 ± 1 kcal/mol  (hydrogen transfer between molecules)

---

CC1(Br)COCN=N1
  Br.CC1=NN=COC1   Ea = 39 ± 1 kcal/mol, ΔE 4 ± 1 kcal/mol  (loss of hydrogen bromide)
  CC1(Br)COC1.N#N   Ea = 39 ± 2 kcal/mol, ΔE -36 ± 1 kcal/mol  (loss of nitrogen)
  CC1(Br)COC=[NH+][N-]1   Ea = 50 ± 1 kcal/mol, ΔE 4 ± 1 kcal/mol  ([1,2] hydrogen shift)
  Br.C=C1COCN=N1   Ea = 56 ± 2 kcal/mol, ΔE 20 ± 1 kcal/mol  (loss of hydrogen bromide)
  C=C(Br)COCN=N   Ea = 60 ± 1 kcal/mol, ΔE 20 ± 1 kcal/mol
  Br.CC1=COCN=N1   Ea = 70 ± 1 kcal/mol, ΔE 13 ± 1 kcal/mol  (loss of hydrogen bromide)
  BrC1=NN=COC1.C   Ea = 76 ± 1 kcal/mol, ΔE 8 ± 1 kcal/mol  (loss of methane)
  CCC1(Br)N=NCO1   Ea = 102 ± 1 kcal/mol, ΔE -14 ± 1 kcal/mol